Computed reactions, easiest found (gas phase, no zero-point energy; products apart)

{"reactant": "CC[C@@]1(Cl)CC[C@@H]1C", "reactions_kcal_mol": [{"product": "C/C=C1\\CCC1C.Cl", "reaction_energy": 21.6, "barrier": 53.2, "error": 0.6, "type": "loss of hydrogen chloride"}, {"product": "CCC1=CCC1C.Cl", "reaction_energy": 23.7, "barrier": 53.7, "error": 0.6, "type": "loss of hydrogen chloride"}, {"product": "C=CCCC(Cl)CC", "reaction_energy": -0.3, "barrier": 65.7, "error": 2.1}, {"product": "C=C(Cl)CC.C=CC", "reaction_energy": 23.6, "barrier": 67.8, "error": 2.1, "type": "retro-[2+2] cycloaddition"}]}


{"reactant": "C#CCCC(=N)C(C)=O", "reactions_kcal_mol": [{"product": "C=C=CNC(=C)C(C)=O", "reaction_energy": 3.1, "barrier": 41.1, "error": 0.6, "type": "[3,3] sigmatropic shift"}, {"product": "CC1(O)C=C=CCC1=N", "reaction_energy": 16.9, "barrier": 57.9, "error": 0.6}, {"product": "C#CCCC(=N)C(=C)O", "reaction_energy": 12.8, "barrier": 71.4, "error": 0.6, "type": "[1,3] hydrogen shift"}, {"product": "CC1=C2CCC(=CN2)O1", "reaction_energy": 78.9, "barrier": 98.8, "error": 0.7}]}